Addition, calculated barrier and reaction energy (gas phase, no zero-point energy; relative to separate molecules; from a machine-learned potential, ±0.8 kcal/mol)

(barrier, reaction energy; kcal/mol)
C/C(=N/O)NN.O=CC(F)CF | C/C(=N/O[C@@H](O)[C@H](F)CF)NN | 37 | -18
C=CCP.OC1=C(F)CN1 | O[C@@]1(C/C=C\P)NC[C@H]1F | 33 | -37
C=C(C)OC#N.O=C/N=C\CCl | C=C(COC/N=C\CCl)OC#N | 53 | +6
C/C(=N/O)NN.O=CC(F)CF | C/C(=N/O[C@@H](O)[C@@H](F)CF)NN | 29 | -19
CCONC#N.N#CC=C=CN | CCON=C=NC(=N)C=C=CN | 29 | -4
C/C(=N/O)NN.O=CC(F)CF | C[C@@](N=O)(NN)[C@@H](O)[C@@H](F)CF | 31 | 0
N#CC#CCN.NCC=O | N#CC#CCNC(O)CN | 33 | -15
CC(O)(F)CS.CCC(F)C=O | CC[C@@H](F)[C@H](O)O[C@@](C)(F)CS | 41 | -11
CC(C)=CSS.CCOc1onnc1Br | C=C(C)[C@@H](SS)[C@@]1(OCC)ON=N[C@@H]1Br | 50 | -6
ClC1C=CCN1.[BH2-]1C2N=C[NH+]12 | Cl[C@@H]1C[C@@H](N2C=[N+]3[BH2-][C@H]23)CN1 | 44 | -17